Calculated relative energies of isomers, kJ/mol (gas phase, electronic energies; best shapes found; machine-learned potential)

CC1CCN=C1CO < C[C@H]1CCN[C@@H]1C=O < CC1CCN/C1=C\O < C=N/C(=C\O)C(C)C < C=CC(C)C(=N)CO < CC1[CH-]C[NH2+]/C1=C\O
0, 13 ± 2, 32 ± 2, 71 ± 2, 72 ± 2, 348 ± 2

C=C/C(=N\C#CC)ON < CC1=C=NC(ON)=CC1 < C=CC1(NC#CC)NO1
0, 68 ± 3, 75 ± 3

C=C(N)C(=C=O)COC < COCOC#CC(C)=N < C=C(N)C#COCOC
0, 131 ± 3, 156 ± 3

F/C(=N\S)C1C=COCO1 < C=C1OCOC1/C(F)=N/S < C#CC(OCO)/C(F)=N/S < C=C1[C@H](OCO)[C@]1(F)N=S
0, 7 ± 3, 128 ± 3, 242 ± 9

CC(F)(CC=O)OBN < O=CCC1(F)C[NH2+][BH2-]O1 < O=C/C=C(\F)C[NH2+][BH2-]O < O=CCC1(F)[CH-][NH2+][BH2-][OH+]1
0, 134 ± 3, 209 ± 3, 411 ± 3

CCC(O)C(=O)OCC#N < C=C=NOC(=O)C(O)CC < C=C(N=O)C(=O)C(O)CC
0, 247 ± 3, 279 ± 3